[4+2] cycloaddition, calculated barrier (gas phase, no zero-point energy; relative to separate molecules; closed-shell steps only; from a machine-learned potential, ±0.04 eV)

barrier in eV
C/C=N/C(N)=O.C=NC(F)CC → CC[C@@H](F)N1COC(N)=N[C@@H]1C: 0.59
C#CC(=C=O)N1OO1.CSC(N)C=O → CS[C@@H](N)[C@H]1C=C=C(N2OO2)C(=O)O1: 0.92
F/C(S)=C1\CN1.O=C1C/C1=C/F → F[C@@H]1C2=C(C2)O[C@@]2(CN2)[C@]1(F)S: 1.20
C/C(=C\S)ON.O/C=C\C1=CC1 → C[C@@]1(ON)[C@H](O)C=C2C[C@H]2[C@H]1S: 1.36
N#C/N=C(\Cl)Br.S=C1CCNS1 → Cl[C@@]1(Br)N=C=NS[C@@]12CCNS2: 1.80
NC1CN=C1F.O=c1ccso1 → N[C@@H]1CN2[C@@H]3C=C(OS3)O[C@@]12F: 2.67